Loss of hydrogen chloride, calculated (gas phase, no zero-point energy; products apart; closed-shell steps only; ±0.6 kcal/mol)

(reaction energy; kcal/mol)
NC1(Cl)OCP1 → Cl.N=C1OCP1: 7.2
CN1[C@@H](CN)[C@]1(N)Cl → CN1C(=N)C1CN.Cl: 20.6
CC1ONC(Cl)=C1N → CC(O)C(=N)C#N.Cl: -33.0
CO[C@@H]1C(=O)O[C@](S)(Cl)C1=O → COC1C(=O)OC(=S)C1=O.Cl: 7.7
CC1(C)CC/C1=C(\O)Cl → CC1(C)CCC1=C=O.Cl: 12.1
F[C@@](Cl)(Br)[C@H]1CCNC1 → Cl.F/C(Br)=C1/CCNC1: 18.1